Computed reactant, transition state and product (electronic energies, gas phase; ±0.5 kcal/mol)

C[C@@H](O)[C@@H](O)C#N → CC=O.N=C=CO (loss of acetaldehyde)

14
reactant, positions in Å
C -0.774 -0.718 -0.254
O -1.292 -0.989 -1.528
C -0.176 0.693 -0.200
O 0.780 0.813 -1.244
C 0.393 1.055 1.153
C 0.269 -1.703 0.118
N 1.137 -2.414 0.397
H -1.595 -0.804 0.457
H -0.642 -0.655 -2.158
H -0.982 1.371 -0.475
H 1.593 0.383 -0.960
H 0.768 2.076 1.132
H -0.373 0.983 1.925
H 1.210 0.387 1.422

14
transition state, 56.3 kcal/mol above the reactant
C -0.883 -0.969 -0.075
O -1.854 -1.061 -1.046
C 0.289 0.881 -0.341
O 1.400 0.635 -0.895
C 0.271 1.368 1.083
C 0.301 -1.646 -0.172
N 1.473 -1.761 -0.408
H -1.307 -0.802 0.903
H -1.432 -1.170 -1.902
H -0.550 1.169 -0.981
H 1.752 -0.667 -0.681
H 0.752 2.345 1.115
H -0.742 1.463 1.469
H 0.846 0.695 1.719

14
product, 43.3 kcal/mol relative to the reactant
C -1.235 -1.509 0.076
O -2.221 -1.493 -0.893
C 0.688 1.491 -0.491
O 1.620 0.893 -0.978
C 0.530 1.758 0.971
C 0.047 -1.692 -0.156
N 1.221 -1.996 -0.373
H -1.600 -1.335 1.074
H -1.870 -1.875 -1.701
H -0.105 1.894 -1.143
H 1.799 -1.177 -0.578
H 0.623 2.831 1.145
H -0.468 1.463 1.292
H 1.286 1.227 1.542

Changing bonds at start, saddle and product (Å; atoms numbered as listed): C1-C3 1.53, 2.21, 3.61; O4-H11 0.96, 1.37, 2.12; N7-H11 3.14, 1.16, 1.02


CCC1(C)SC(=O)CC1=O → CCC(C)(S)C(=O)C=C=O

20
reactant, positions in Å
C 2.378 0.454 0.212
C 1.010 0.116 0.783
C -0.159 0.348 -0.191
C -0.264 1.799 -0.635
S -0.040 -0.760 -1.643
C -1.195 -1.969 -1.032
O -1.479 -2.966 -1.636
C -1.756 -1.554 0.308
C -1.435 -0.097 0.526
O -2.092 0.655 1.201
H 2.462 1.513 -0.026
H 2.577 -0.119 -0.693
H 3.155 0.215 0.936
H 1.000 -0.929 1.102
H 0.812 0.724 1.669
H -0.338 2.442 0.240
H -1.149 1.947 -1.250
H 0.609 2.091 -1.214
H -2.824 -1.748 0.363
H -1.263 -2.147 1.083

20
transition state, 58.0 kcal/mol above the reactant
C 2.342 0.613 -0.071
C 1.112 0.089 0.656
C -0.213 0.295 -0.087
C -0.495 1.751 -0.425
S -0.276 -0.730 -1.603
C -0.942 -2.298 -0.487
O -0.694 -3.415 -0.767
C -1.864 -1.549 0.302
C -1.345 -0.272 0.788
O -1.736 0.327 1.767
H 2.302 1.694 -0.197
H 2.442 0.158 -1.056
H 3.240 0.380 0.498
H 1.233 -0.978 0.864
H 1.002 0.587 1.621
H -0.497 2.329 0.498
H -1.471 1.855 -0.896
H 0.259 2.153 -1.099
H -1.810 -0.895 -1.116
H -2.582 -2.078 0.913

20
product, 24.2 kcal/mol relative to the reactant
C 2.296 0.640 -0.125
C 1.078 0.043 0.567
C -0.266 0.287 -0.148
C -0.543 1.771 -0.349
S -0.190 -0.582 -1.749
C -1.152 -2.695 -0.063
O -0.856 -3.631 -0.670
C -1.596 -1.757 0.769
C -1.349 -0.319 0.757
O -1.950 0.403 1.529
H 2.230 1.723 -0.187
H 2.417 0.249 -1.134
H 3.195 0.394 0.439
H 1.216 -1.032 0.698
H 0.976 0.471 1.567
H -0.492 2.292 0.606
H -1.540 1.921 -0.757
H 0.182 2.197 -1.038
H -1.411 -0.226 -2.168
H -2.235 -2.132 1.558

Bond lengths, start to saddle to product (Å; atoms in order): S5-C6 1.78, 2.04, 2.87; C8-H19 1.09, 1.56, 3.32; S5-H19 3.57, 1.62, 1.34


O=C([O-])CC(=O)CC(=O)O → O=C(O)CC(=O)/C=C(/[O-])O ([1,5] hydrogen shift)

15
reactant, positions in Å
O -0.399 0.632 1.665
C -0.413 0.260 0.492
C -1.456 -0.651 -0.030
C -0.919 -2.141 -0.247
O -1.827 -2.982 -0.257
O 0.311 -2.261 -0.404
C 0.696 0.633 -0.463
C 1.688 1.697 -0.049
O 2.412 2.240 -0.847
O 1.743 1.988 1.251
H -2.299 -0.685 0.654
H -1.789 -0.323 -1.016
H 0.289 0.900 -1.435
H 1.214 -0.323 -0.619
H 0.989 1.511 1.681

15
transition state, 7.5 kcal/mol above the reactant
O -0.535 0.781 1.686
C -0.500 0.417 0.502
C -1.484 -0.587 -0.024
C -0.790 -1.951 -0.340
O -1.501 -2.948 -0.337
O 0.465 -1.903 -0.601
C 0.595 0.672 -0.415
C 1.725 1.541 -0.030
O 2.554 1.956 -0.811
O 1.811 1.847 1.278
H -2.283 -0.763 0.688
H -1.908 -0.244 -0.970
H 0.305 0.801 -1.453
H 0.805 -0.638 -0.501
H 0.984 1.516 1.703

15
product, -4.2 kcal/mol relative to the reactant
O -0.374 0.585 1.729
C -0.373 0.381 0.477
C -1.411 -0.592 -0.065
C -0.883 -2.002 -0.270
O -1.585 -2.982 -0.240
O 0.425 -2.104 -0.540
C 0.547 0.895 -0.432
C 1.623 1.791 -0.042
O 2.419 2.296 -0.815
O 1.703 2.050 1.280
H -2.256 -0.653 0.614
H -1.766 -0.260 -1.043
H 0.409 0.740 -1.493
H 0.812 -1.205 -0.491
H 0.949 1.557 1.707

Bond lengths, start to saddle to product (Å; atoms in order): C7-H14 1.10, 1.33, 2.12; O6-H14 2.15, 1.31, 0.98